Calculated start, saddle point and product (gas phase, no zero-point energy; from a machine-learned potential, ±0.6 kcal/mol)

CC(=C=C=C[SiH3])N(C)O → C/C(C=C=C[SiH3])=[N+](\C)[O-] ([1,4] hydrogen shift)

Reactant (Å):
C -0.627 -0.058 2.547
C -0.088 0.201 1.171
C -0.616 -0.348 0.074
C -1.139 -0.797 -0.984
C -1.638 -1.253 -2.125
Si -0.836 -0.804 -3.730
N 0.958 1.104 1.082
C 2.034 1.027 2.053
O 1.560 1.174 -0.195
H 0.061 -0.675 3.125
H -1.575 -0.579 2.468
H -0.779 0.879 3.080
H -2.525 -1.875 -2.085
H -1.717 0.052 -4.550
H 0.409 -0.072 -3.429
H -0.521 -2.009 -4.526
H 2.700 1.866 1.876
H 1.616 1.113 3.050
H 2.594 0.094 1.956
H 0.949 0.699 -0.781

Transition state (Å), 14.4 kcal/mol above it:
C -0.640 0.138 1.976
C 0.394 -0.122 0.929
C 0.286 -0.938 -0.229
C -0.757 -1.125 -0.975
C -1.716 -1.271 -1.868
Si -1.688 -0.198 -3.372
N 1.626 0.321 1.057
C 2.217 1.079 2.130
O 2.483 -0.026 0.073
H -0.396 -0.372 2.908
H -1.596 -0.236 1.622
H -0.738 1.203 2.185
H -2.464 -2.043 -1.726
H -2.938 0.579 -3.519
H -0.551 0.735 -3.251
H -1.528 -1.004 -4.601
H 2.454 2.080 1.777
H 1.526 1.130 2.965
H 3.134 0.577 2.424
H 1.715 -0.769 -0.424

Product (Å), at -14.9 kcal/mol:
C -0.410 0.532 1.386
C 0.772 -0.084 0.706
C 0.638 -0.907 -0.476
C -0.517 -1.180 -1.049
C -1.651 -1.395 -1.664
Si -2.249 -0.229 -2.985
N 2.000 0.125 1.141
C 2.259 0.971 2.311
O 3.051 -0.341 0.578
H -0.571 0.122 2.383
H -1.301 0.327 0.799
H -0.311 1.614 1.474
H -2.238 -2.268 -1.391
H -3.585 0.285 -2.628
H -1.293 0.887 -3.090
H -2.357 -0.931 -4.279
H 2.456 1.984 1.968
H 1.422 0.964 2.999
H 3.150 0.568 2.779
H 1.558 -1.303 -0.883

Changing bonds at start, saddle and product (Å; atoms numbered as listed): O9-H20 0.97, 1.18, 2.30; C3-H20 2.07, 1.45, 1.08